Easiest reactions found, calculated (gas phase, electronic energies; products apart; closed-shell steps only; machine-learned potential, ±0.7 kcal/mol)

C=C(C)[C@@](C)(CF)[Si@@H](C)N
1. C=[SiH]N.CC(C)=C(C)CF; energy change 50.8 kcal/mol, barrier 60.5 kcal/mol
2. C.C=C(C)C(C)(CF)[SiH]=N; energy change 50.0 kcal/mol, barrier 81.5 kcal/mol  (loss of methane)
3. C[C@@H]1CC[Si@@H](N)[C@]1(C)CF; energy change -10.5 kcal/mol, barrier 101.8 kcal/mol